Calculated reactions, lowest barriers found (electronic energies, gas phase; reactants and products apart; closed-shell steps only)

C[C@H]1C[C@]1(C)C1CC1

| product | barrier (kJ/mol) | reaction energy (kJ/mol) |
|---|---|---|
| C/C=C/[C@@]1(C)C[C@@H]1C | 296 ± 8 | -37 ± 1 |
| C=C(C)[C@@]1(C)C[C@@H]1C | 304 ± 9 | -35 ± 1 |

* * *

CC/C(C)=N\CCO

| product | barrier (kJ/mol) | reaction energy (kJ/mol) |
|---|---|---|
| CCC1(C)NCCO1 | 208 ± 3 | -27 ± 2 |
| C=O.[CH2-]/[NH+]=C(/C)CC | 216 ± 3 | 233 ± 2 |
| C=NC(C)CC.C=O | 236 ± 2 | 103 ± 2 |
| C.C=C(C)/N=C/CO | 343 ± 2 | 89 ± 2 |
| CC.CC1=NCCO1 | 362 ± 2 | -1 ± 2 |
| C.C=C(C)/N=C\CO | 372 ± 2 | 96 ± 2 |

* * *

CC1=C(F)N=C(O)C1N

| product | barrier (kJ/mol) | reaction energy (kJ/mol) |
|---|---|---|
| CC1=C(N)C(O)N=C1F | 133 ± 3 | -21 ± 3 |
| CC1C(F)=NC(O)=C1N | 152 ± 3 | 5 ± 3 |
| CC1=CC(N)(O)N=C1F | 168 ± 3 | -10 ± 3 |
| CC1=C(F)NC(=O)C1N | 192 ± 3 | -42 ± 3 |
| CC1(N)C=C(O)N=C1F | 286 ± 3 | 11 ± 3 |

* * *

C=C(CCOC)N=C=N

| product | barrier (kJ/mol) | reaction energy (kJ/mol) |
|---|---|---|
| COCCC1=NC(=N)C1 | 159 ± 3 | 29 ± 3 |
| C=C(CCOC)NC#N | 187 ± 3 | -33 ± 3 |
| COCC/C(C)=N/C#N | 204 ± 3 | -50 ± 3 |
| C#CCCOC.N#CN | 259 ± 3 | 126 ± 3 |
| C=C=CCOC.N#CN | 279 ± 3 | 127 ± 3 |
| CO[C@H]1C[C@@]1(C)N=C=N | 298 ± 3 | 33 ± 3 |
| C=C=CCOC.N=C=N | 375 ± 3 | 141 ± 3 |

* * *

CC1=C=C(Cl)C(C)CC1

| product | barrier (kJ/mol) | reaction energy (kJ/mol) |
|---|---|---|
| C=C.CC#C/C(Cl)=C\C | 201 ± 3 | 81 ± 3 |
| C=C(C)C#CCl.C=CC | 229 ± 3 | 114 ± 3 |
| C=CC(C)C(Cl)=C=CC | 241 ± 3 | -6 ± 3 |
| CC1=CCC(C)C#C1.Cl | 248 ± 3 | 135 ± 3 |
| CC1=C=C=C(C)CC1.Cl | 296 ± 3 | 169 ± 3 |

* * *

CC1(C)C(=C=O)C12C=N2

| product | barrier (kJ/mol) | reaction energy (kJ/mol) |
|---|---|---|
| CC1(C)C(=C=O)C1C#N | 163 ± 3 | -210 ± 3 |
| CC(C)(C#CO)C1=C=N1 | 260 ± 3 | 146 ± 3 |

* * *

C[C@]1(F)[C@@H](F)[C@@H]1CS

| product | barrier (kJ/mol) | reaction energy (kJ/mol) |
|---|---|---|
| CC(F)(F)/C=C/CS | 222 ± 2 | -98 ± 2 |
| CC(F)(/C=C/S)CF | 258 ± 2 | -62 ± 2 |
| C=C1[C@@H](F)[C@@H]1CS.F | 299 ± 2 | 94 ± 2 |
| CC1=C(CS)C1F.F | 303 ± 2 | 87 ± 2 |
| CC1(F)C=C1CS.F | 310 ± 2 | 95 ± 2 |

* * *

Cl[C@H]1[C@H]2CN12.OC#CPO

| product | barrier (kJ/mol) | reaction energy (kJ/mol) |
|---|---|---|
| Cl[C@H]1[C@H]2CN12.O=C=CPO | 18 ± 3 | -138 ± 3 |
| O[C][C@H](PO)[C@]1(Cl)[C@H]2CN21 | 244 ± 9 | -10 ± 3 |
| O[C][C@@H](PO)[C@]12CN1[C@H]2Cl | 252 ± 9 | -27 ± 3 |

* * *

CCC(=S)BS

| product | barrier (kJ/mol) | reaction energy (kJ/mol) |
|---|---|---|
| CCC1(S)BS1 | 96 ± 2 | 41 ± 2 |
| CCC1SB1S | 152 ± 2 | -76 ± 2 |
| CC/C(S)=B/S | 224 ± 9 | 96 ± 2 |
| C/C=C(/S)BS | 228 ± 2 | -8 ± 2 |

* * *

C=C(N)[Si](N)(N)S

| product | barrier (kJ/mol) | reaction energy (kJ/mol) |
|---|---|---|
| CC(=[NH2+])[Si](N)(N)[S-] | 115 ± 2 | 4 ± 2 |
| C=C(N)[Si](N)([NH3+])[S-] | 120 ± 2 | 23 ± 2 |
| C=CN.N[Si](N)=S | 192 ± 2 | 63 ± 2 |
| C=C(N)[Si](=N)N.S | 274 ± 2 | 259 ± 2 |
| CC(=N)[Si](N)(N)S | 276 ± 2 | -2 ± 2 |
| C=C1N[Si]1(N)N.S | 285 ± 2 | 204 ± 2 |

* * *

CN[C@](C)(C#N)[C@@H](C)CN

| product | barrier (kJ/mol) | reaction energy (kJ/mol) |
|---|---|---|
| CN[C@]1(C)[C]NNC[C@@H]1C | 396 ± 3 | 259 ± 3 |

* * *

C#CNC(=C)O.CC(=S)ON

| product | barrier (kJ/mol) | reaction energy (kJ/mol) |
|---|---|---|
| C#CNC(=O)CC(C)(S)ON | 43 ± 3 | -136 ± 3 |
| C#C/N=C(\O)CC(C)(S)ON | 50 ± 3 | -103 ± 3 |
| C=C(O)[NH+]=C=CC(C)([S-])ON | 83 ± 3 | 36 ± 4 |
| C#C/N=C(\O)CSC(C)ON | 129 ± 3 | -85 ± 3 |
| C#CNC(=C)OC(C)(S)ON | 152 ± 3 | -11 ± 3 |